Calculated reactions (electronic energies, gas phase; relative to separate molecules; products apart, ions in contact; closed-shell steps only; from a machine-learned potential)

N#C[C:4]#[CH:3].[O-]c1n[s+:2]o[c:1]1F>>N#C[C:4]1=[CH:3][C:1]2(F)O[S+:2]1N=C2[O-]
formed C1–C3, S2–C4
barrier 6 ± 1 kcal/mol, reaction energy -38 ± 1 kcal/mol

F[c:1]1o[s+]nc1[O-:2].N#C[C:4]#[CH:3]>>N#C[C:4]1=[CH:3][O:2]C2=NSO[C:1]21F
formed C1–C4, O2–C3
barrier 14 ± 1 kcal/mol, reaction energy -53 ± 1 kcal/mol

* * *

CC[C@@:1]12CC1=C(C)[C@@H:2](C)[C:3]2=O>>CC[C:1]1=C(/C(C)=[C:2](/C)[CH:3]=O)C1
broken C1–C3, C2–H4; formed C3–H4
barrier 48 ± 1 kcal/mol, reaction energy 1 ± 1 kcal/mol

* * *

CC/C(N=O)=[C:1](\[OH:2])[Br:3]>>CCC(N=O)=[C:1]=[O:2].[BrH:3]
broken C1–Br3, O2–H4; formed Br3–H4
barrier 45 ± 1 kcal/mol, reaction energy 10 ± 1 kcal/mol

O=N/C(=C(\Br)[OH:3])[CH2:2][CH3:1]>>O=NC(C(Br)=[O:3])=[CH2:2].[CH4:1]
broken C1–C2, O3–H4; formed C1–H4
barrier 64 ± 1 kcal/mol, reaction energy 14 ± 1 kcal/mol

* * *

C[C:1](C)(C1CC1)[C:2](=S)[N:3]=O>>C[C:1](C)(C1CC1)[N:3]([O-])[C:2]#[S+]
broken C1–C2; formed C1–N3
barrier 30 ± 2 kcal/mol, reaction energy 7 ± 2 kcal/mol

CC(C)(C(=[S:1])[N:2]=[O:3])[CH:4]1C[CH2:5]1>>CC(C)(C1=[N:2][S:1]1)[CH:4]1C[CH2:5][O:3]1
broken N2–O3, C4–C5; formed S1–N2, O3–C4, O3–C5
barrier 48 ± 2 kcal/mol, reaction energy -25 ± 2 kcal/mol

C[C:1](C)(C(N=O)=[S:2])[CH:3]1C[CH2:4]1>>C1[CH:3]=[CH:4]1.C[C:1](C)=C(N=O)[SH:2]
broken C1–C3, C4–H5; formed S2–H5
barrier 60 ± 2 kcal/mol, reaction energy 42 ± 2 kcal/mol

CC(C)(C(=S)[N:1]=[O:2])C1C[CH2:3]1>>CC1(C)C(=S)[N:1]([OH:2])[C@@H:3]2C[C@H]12
broken C3–H4; formed N1–C3, O2–H4
barrier 62 ± 2 kcal/mol, reaction energy -41 ± 2 kcal/mol

* * *

CO[C:3](SSC)([CH:2]=[CH2:1])[Cl:4]>>CO[C@@:3]1(SSC)[CH2:1][C@H:2]1[Cl:4]
broken C3–Cl4; formed C1–C3, C2–Cl4
barrier 50 ± 1 kcal/mol, reaction energy 10 ± 1 kcal/mol

CSS[C:2](Cl)(C=[CH2:1])[O:3][CH3:4]>>CSS/[C:2](Cl)=C\[CH3:1].[O:3]=[CH2:4]
broken C2–O3, C4–H5; formed C1–H5
barrier 54 ± 1 kcal/mol, reaction energy 12 ± 1 kcal/mol

CSS[C:2](Cl)(C=[CH2:1])[O:3][CH3:4]>>CSS/[C:2](Cl)=C/[CH3:1].[O:3]=[CH2:4]
broken C2–O3, C4–H5; formed C1–H5
barrier 55 ± 1 kcal/mol, reaction energy 11 ± 1 kcal/mol

C=CC(Cl)(OC)[S:1][S:2][CH3:3]>>C=CC(Cl)(OC)[SH:1].[S:2]=[CH2:3]
broken S1–S2, C3–H4; formed S1–H4
barrier 76 ± 1 kcal/mol, reaction energy 34 ± 1 kcal/mol

* * *

CC/C(=C(\C)[NH:3]COC)[CH2:1][OH:2]>>CCC(/C(C)=[N:3]/COC)=[CH2:1].[OH2:2]
broken C1–O2, N3–H4; formed O2–H4
barrier 38 ± 1 kcal/mol, reaction energy 6 ± 1 kcal/mol

CC/C(=C(\C)[NH:2][CH2:3]OC)[CH2:1]O>>CC/C(C(C)=[NH:2])=[CH:1]\O.CO[CH3:3]
broken C1–H4, N2–C3; formed C3–H4
barrier 74 ± 2 kcal/mol, reaction energy 12 ± 1 kcal/mol

CC/[C:1](CO)=[C:2](\C)NCO[CH3:3]>>CC[C@:1]1(CO)[C@@H:2](C)NCO[CH2:3]1
broken C3–H4; formed C1–C3, C2–H4
barrier 111 ± 1 kcal/mol, reaction energy -14 ± 1 kcal/mol

* * *

CN[C:2](CC[NH2:3])=[CH2:1]>>CN[C:2]1([CH3:1])CC[NH:3]1
broken N3–H4; formed C1–H4, C2–N3
barrier 63 ± 1 kcal/mol, reaction energy 10 ± 1 kcal/mol

C[NH:2]C(CCN)=[CH2:1]>>C/[N:2]=C(\CCN)[CH3:1]
broken N2–H3; formed C1–H3
barrier 64 ± 1 kcal/mol, reaction energy 0 ± 1 kcal/mol

C[NH:2]C(CCN)=[CH2:1]>>C[NH2+:2]C(CCN)=[CH-:1]
broken C1–H3; formed N2–H3
barrier 76 ± 1 kcal/mol, reaction energy 70 ± 1 kcal/mol

C=C([CH2:1]CN)[NH:2]C>>C=C([CH-:1]CN)[NH2+:2]C
broken C1–H3; formed N2–H3
barrier 78 ± 1 kcal/mol, reaction energy 54 ± 1 kcal/mol

C=C(NC)[CH2:1][CH2:2][NH2:3]>>C=C(NC)[CH3:1].[CH2:2]=[NH:3]
broken C1–C2, N3–H4; formed C1–H4
barrier 109 ± 1 kcal/mol, reaction energy 23 ± 1 kcal/mol

* * *

C[C@H](N)[O:1][C@:2](N)([SiH3])[C@@H](C)[OH:3]>>CC(N)[OH:1].C[C@@H]1[C@@:2](N)([SiH3])[O:3]1
broken O1–C2, O3–H4; formed O1–H4, C2–O3
barrier 37 ± 1 kcal/mol, reaction energy 25 ± 1 kcal/mol

C[C@H](N)O[C@:1](N)([SiH3:2])[C@@H:3](C)[OH:4]>>CC(N)O/[C:1](N)=[CH:3]\C.[SiH3:2][OH:4]
broken C1–Si2, C3–O4; formed Si2–O4
barrier 43 ± 1 kcal/mol, reaction energy -16 ± 1 kcal/mol

C[C@@H](O)[C@:2](N)([O:1][C@H](C)N)[SiH3:3]>>CC(N)[OH:1].CC(O)[C:2](N)=[SiH2:3]
broken O1–C2, Si3–H4; formed O1–H4
barrier 60 ± 1 kcal/mol, reaction energy 31 ± 1 kcal/mol

C[C@H](N)O[C@](N)([SiH3])[C@@H:1]([CH3:2])[OH:3]>>C[C@H](N)O[C@](N)([SiH3])[CH:1]=[CH2:2].[OH2:3]
broken C1–O3, C2–H4; formed O3–H4
barrier 73 ± 1 kcal/mol, reaction energy 17 ± 1 kcal/mol

C[C@H](N)O[C@@]([SiH3])([NH2:1])[C@@H:2](C)O>>C[C@H](N)O[C@@]([SiH3])([NH3+:1])[C-:2](C)O
broken C2–H3; formed N1–H3
barrier 78 ± 1 kcal/mol, reaction energy 75 ± 1 kcal/mol

* * *

CC(C)(Br)[CH2:4][S:3][S:2]C(O)=[CH2:1]>>CC(C)(Br)[CH:4]=[S:3].OC([CH3:1])=[S:2]
broken S2–S3, C4–H5; formed C1–H5
barrier 34 ± 1 kcal/mol, reaction energy 13 ± 1 kcal/mol

CC(C)(Br)C[S:3][S:2]C(O)=[CH2:1]>>CC(C)(Br)C[S:3][CH2:1]C(O)=[S:2]
broken S2–S3; formed C1–S3
barrier 47 ± 1 kcal/mol, reaction energy -6 ± 1 kcal/mol

C=C(O)SS[CH2:1][C:2](C)(C)[Br:3]>>C=C(O)SS[CH:1]=[C:2](C)C.[BrH:3]
broken C1–H4, C2–Br3; formed Br3–H4
barrier 50 ± 1 kcal/mol, reaction energy 20 ± 1 kcal/mol

C=C(O)SSC[C:1](C)([CH3:2])[Br:3]>>C=C(O)SSC[C:1](C)=[CH2:2].[BrH:3]
broken C1–Br3, C2–H4; formed Br3–H4
barrier 50 ± 1 kcal/mol, reaction energy 21 ± 1 kcal/mol

CC(C)(Br)CSSC(=[CH2:1])[OH:2]>>CC(C)(Br)CSSC([CH3:1])=[O:2]
broken O2–H3; formed C1–H3
barrier 55 ± 1 kcal/mol, reaction energy -16 ± 1 kcal/mol

C=[C:1]([OH:2])[S:3]SCC(C)(C)Br>>C=[C:1]=[O:2].CC(C)(Br)CS[SH:3]
broken C1–S3, O2–H4; formed S3–H4
barrier 58 ± 1 kcal/mol, reaction energy 17 ± 1 kcal/mol

* * *

CCN[NH:1]/C(=C\Br)[PH:2]C>>CCN[NH2+:1]/C(=C\Br)[P-:2]C
broken P2–H3; formed N1–H3
barrier 56 ± 1 kcal/mol, reaction energy 38 ± 1 kcal/mol

CC[NH:1][NH:2]/[C:3](=C\Br)[PH:4]C>>BrC=[C:3]=[NH:2].CC[NH:1][PH:4]C
broken N1–N2, C3–P4; formed N1–P4
barrier 62 ± 1 kcal/mol, reaction energy 7 ± 1 kcal/mol

CC[NH:1]N/C(PC)=[CH:2]\[Br:3]>>CC[NH+:1]1NC(PC)=[CH:2]1.[Br-:3]
broken C2–Br3; formed N1–C2
barrier 64 ± 1 kcal/mol, reaction energy 39 ± 1 kcal/mol

* * *

CCCC(=O)[C:1]1(P)[N:2]=[N:3]1>>CCCC(=O)[C:1]#[PH2].[N:2]#[N:3]
broken C1–N2, C1–N3
barrier 21 ± 1 kcal/mol, reaction energy -5 ± 1 kcal/mol

CCC[C:1](C1([PH2:3])N=N1)=[O:2]>>CCC[C:1]1([OH:2])C2(N=N2)[PH:3]1
broken P3–H4; formed C1–P3, O2–H4
barrier 47 ± 2 kcal/mol, reaction energy 25 ± 1 kcal/mol

CCCC(=O)C1([PH2:1])[N:2]=[N:3]1>>CCCC(=O)C12[PH:1][N:2]1[NH:3]2
broken P1–H4; formed P1–N2, N3–H4
barrier 50 ± 1 kcal/mol, reaction energy 14 ± 1 kcal/mol

* * *

Cl[C:3]12O[S+:5]1[CH-:4]2.O=C[NH:2][N+]#[C-:1]>>[O-]/C=[N:2]\[N+]#[C:1][C:3]1(Cl)O[S:5][CH2:4]1
broken N2–H6, C3–S5; formed C1–C3, H6–C4
barrier 31 ± 1 kcal/mol, reaction energy -16 ± 1 kcal/mol

Cl[C:2]12O[S+:4]1[CH-:3]2.[C-]#[N+][NH:1]C=O>>[C-]#[N+][N:1](C=O)[C:2]1(Cl)O[S:4][CH2:3]1
broken N1–H5, C2–S4; formed N1–C2, H5–C3
barrier 40 ± 1 kcal/mol, reaction energy -20 ± 1 kcal/mol

Cl[C:3]12O[S+:5]1[CH-:4]2.[C-]#[N+][NH:2][CH:1]=O>>[C-]#[N+][NH:2][C@@H:4]1[C@:3](Cl)([CH:1]=O)O[S:5]1
broken C1–N2, C3–S5; formed C1–C3, N2–C4
barrier 49 ± 1 kcal/mol, reaction energy -13 ± 1 kcal/mol